Calculated reactions, lowest barriers found (electronic energies, gas phase; machine-learned potential, ±0.6 kcal/mol)

{"reactant": "C=NCOC1=CC(N)O1", "reactions_kcal_mol": [{"product": "C=NCOC(=O)/C=C/N", "barrier": 4.3, "reaction_energy": -40.6, "type": "ring opening"}, {"product": "C=NC[C@@H]1C(=O)O[C@H]1N", "barrier": 22.4, "reaction_energy": -40.0, "type": "[3,3] sigmatropic shift"}, {"product": "C=NCOC(N)C=C=O", "barrier": 47.6, "reaction_energy": -11.6}]}